Retro-[2+2] cycloaddition, calculated (gas phase, no zero-point energy; products apart; closed-shell steps only; machine-learned potential)

reaction energy, barrier in kcal/mol
CCC1(F)OCN1C#CF → C=NC#CF.CCC(=O)F: -6.6 ± 0.7, 41.0 ± 0.7
CP1COC12OCO2 → C=PC.O=C1OCO1: -9.9 ± 0.6, 43.0 ± 0.6
C[C@H]1[C@H](F)[C@@]12OCS2 → C=S.C[C@@H]1C(=O)[C@H]1F: 21.6 ± 0.6, 48.2 ± 0.6
C=COC1=CNC1=O → C#COC=C.N=C=O: 13.7 ± 0.6, 59.7 ± 0.6
F[C@H]1SC[C@]12C[SiH2]S2 → C=C1C[SiH2]S1.FC=S: 23.6 ± 0.6, 62.9 ± 2.1
CC1=CSC1CCCBr → C#CC.S=CCCCBr: 39.1 ± 0.7, 80.0 ± 2.1